Calculated reaction energies (gas phase, electronic energies; reactants and products apart; from a machine-learned potential, ±2 kJ/mol)

C=C(C)ONC.C=CC(S)NC
* CNOC(C)CC/C=C(\S)NC, reaction energy -115 kJ/mol
* CNOC(C)(C)C/C=C(/S)NC, reaction energy -130 kJ/mol

FOC1N=CCOS1
* FC1N=CCOSO1, reaction energy -302 kJ/mol
* F.O=C1N=CCOS1, reaction energy -356 kJ/mol
* FOC1COSC=N1, reaction energy -29 kJ/mol